Isomers, calculated energies in kcal/mol (gas phase, electronic energies; best shapes found; machine-learned potential, ±0.6 kcal/mol)

isomer,energy
C=C1BN(C)C1=C=S,0
CN/C(C#[S+])=C1[BH-]=C/1,26
CN1C2=C3SBCC321,52
C=NC1(C#CS)BC1,53
C/N=C1\C(=S)C12BC2,61
CN1C(=C=S)C12BC2,74

isomer,energy
C=C1[C@@H](C)CO[C@@H]1N,0
C=C[C@@H]1N[C@H](C)CO1,9
C=CCOC(N)C=C,23
C=CCO[C@@H]1N[C@H]1C,34

isomer,energy
O=CCOC1=NCC1,0
O/C=C\OC1=NCC1,4
O=C1COC12CCN2,6
O/C=C/OC1=NCC1,10
O=CCOC1=CCN1,16
OC1COC2=CCN21,16

isomer,energy
C[C@@H]1C=NO[C@@H](C)C1,0
CC1C=NOCCC1,8
C=C(/C=N/O)CCC,8
CCC/C(C)=C\N=O,21
CCCC(C)=C=NO,25
CC1(CN=O)CCC1,31